Easiest reactions found, calculated (gas phase, electronic energies; products apart; closed-shell steps only)

reaction, barrier, reaction energy (kcal/mol)
CC(C)[C@H]1COC(=O)[C@H]1CN -> C=N.CC(C)C1C=C(O)OC1 | 56.3 ± 0.8 | 47.4 ± 0.8
CC(C)[C@H]1COC(=O)[C@H]1CN -> CC(C)[C@H]1CO[C@@]2(O)NC[C@@H]12 | 65.1 ± 0.8 | 24.1 ± 0.8
CC(C)[C@H]1COC(=O)[C@H]1CN -> CC(C)C(CO)C(=C=O)CN | 80.5 ± 0.8 | 34.7 ± 0.8
CC(C)[C@H]1COC(=O)[C@H]1CN -> CC(C)[C@@H](C=O)[C@@H](C=O)CN | 86.8 ± 0.8 | 24.4 ± 0.8
CC(C)[C@H]1COC(=O)[C@H]1CN -> COC(=O)/C(=C/C(C)C)CN | 95.1 ± 2.1 | 15.2 ± 0.8
O=C1OCC[C@H]1[C@H]1CO1 -> O=CCOC1=CCCO1 | 50.5 ± 0.4 | 14.6 ± 0.4
O=C1OCC[C@H]1[C@H]1CO1 -> O=C1OCC/C1=C/CO | 57.5 ± 0.4 | -12.7 ± 0.4
O=C1OCC[C@H]1[C@H]1CO1 -> O=CCC1CCOC1=O | 60.3 ± 2.0 | -23.9 ± 0.4
O=C1OCC[C@H]1[C@H]1CO1 -> CC(=O)C1CCOC1=O | 61.1 ± 2.0 | -29.7 ± 0.4
O=C1OCC[C@H]1[C@H]1CO1 -> OC1=C(C2CO2)CCO1 | 77.4 ± 0.4 | 20.3 ± 0.4
O=C1OCC[C@H]1[C@H]1CO1 -> O=C=C(CCO)C1CO1 | 81.7 ± 0.4 | 30.3 ± 0.4
O=C1OCC[C@H]1[C@H]1CO1 -> O=CC[C@H](C=O)[C@H]1CO1 | 81.9 ± 0.4 | 22.2 ± 0.4
O=C1OCC[C@H]1[C@H]1CO1 -> C=C[C@H](C(=O)O)[C@H]1CO1 | 92.9 ± 0.4 | 9.2 ± 0.4
C=CC[C@H]1C(=O)OC[C@H]1B(O)O -> C=CC[C@@H]1[C@H]2CO[C@]1(O)OB2O | 55.1 ± 0.9 | 16.9 ± 0.8
C=CC[C@H]1C(=O)OC[C@H]1B(O)O -> C=CC[C@@H](C=O)[C@@H](C=O)B(O)O | 79.7 ± 0.8 | 20.2 ± 0.9
C#CCC1COC(=O)C1 -> C=C=C.O=C1C=CCO1 | 54.9 ± 0.4 | 21.5 ± 0.4
C#CCC1COC(=O)C1 -> C=C=C.O=C1CC=CO1 | 63.5 ± 2.0 | 24.0 ± 0.4
C#CCC1COC(=O)C1 -> C#CCC(C=C=O)CO | 80.6 ± 0.4 | 33.0 ± 0.4
C#CCC1COC(=O)C1 -> C#CCC(C=O)CC=O | 81.6 ± 0.4 | 21.9 ± 0.4
C#CCC1COC(=O)C1 -> O=C1C=C2CC(CO2)C1 | 82.6 ± 0.4 | 25.2 ± 0.4
C#CCC1COC(=O)C1 -> C#CCC(=C)CC(=O)O | 86.9 ± 0.4 | 6.3 ± 0.4